Hydrogen shift, calculated (gas phase, electronic energies; closed-shell steps only)

(barrier, reaction energy; eV)
- CN1OCONC1(C)Cl → C[NH+]1O[CH-]ONC1(C)Cl: 3.15 ± 0.03, +3.11 ± 0.03
- Cc1cccp1C → C=P1=C(C)C=CC1: 3.20 ± 0.09, +1.86 ± 0.02
- Cc1cccp1C → C=P1=CC=CC1C: 3.31 ± 0.09, +1.86 ± 0.02
- S=C1CC2=CNC1CO2 → [S-]C1=CC2=C[NH2+]C1CO2: 2.56 ± 0.03, +1.83 ± 0.03
- CC1=NCNC=C1F → CC1=N[CH-][NH+]=CC1F: 1.76 ± 0.03, +0.33 ± 0.03